Computed activation energies (gas phase, electronic energies; closed-shell steps only; from a machine-learned potential)

**COP(=O)(OC)OCF**

| product | barrier (kcal/mol) |
|---|---|
| C=O.COP(=O)(F)OC | 62.5 ± 0.7 |
| COP1(O)(OC)OC1F | 68.5 ± 0.6 |
| COP1(O)(OCF)CO1 | 70.2 ± 0.6 |
| CO[PH](=O)OC.O=CF | 91.3 ± 0.6 |
| COP1(=O)OCCO1.F | 92.7 ± 0.7 |
| C=O.CO[PH](=O)OCF | 102.3 ± 0.7 |

**CC/C(C)=C(/Br)SC**

| product | barrier (kcal/mol) |
|---|---|
| C.C/C=C(\C)C(=S)Br | 67.5 ± 0.6 |
| CCC(C)(C)C(=S)Br | 69.7 ± 2.1 |
| CBr.CCC(C)=C=S | 76.2 ± 2.1 |
| CSC(Br)C1(C)CC1 | 84.9 ± 2.1 |